Calculated reaction energies (electronic energies, gas phase; products apart; closed-shell steps only; ±0.7 kcal/mol)

Reactions of C=Cc1ccc(C2CCC2)cc1

| product | reaction energy (kcal/mol) | kind |
|---|---|---|
| C=Cc1ccc(C(=C)CC)cc1 | -8 |  |

---

Reactions of COCc1ccc(P(C)C)cc1

| product | reaction energy (kcal/mol) | kind |
|---|---|---|
| C=C1C=CC(P(C)C)=CC1.C=O | 39 | loss of formaldehyde |

---

Reactions of CC(C)(C)c1ccc(O[N+](=O)[O-])cc1

| product | reaction energy (kcal/mol) | kind |
|---|---|---|
| CC(C)(C)C1=CC(ON=O)C(=O)C=C1 | -8 | [2,3] sigmatropic shift |

---

Reactions of FC(F)c1ccc(C2CCC2)cc1

| product | reaction energy (kcal/mol) | kind |
|---|---|---|
| C=CC(C)c1ccc(C(F)F)cc1 | -4 |  |

---

Reactions of CN(C)c1ccc(CO)cc1

| product | reaction energy (kcal/mol) | kind |
|---|---|---|
| CN(C)C1=CCC2(C=C1)CO2 | 41 |  |

---

Reactions of CCc1ccc(CC(C)=O)cc1

| product | reaction energy (kcal/mol) | kind |
|---|---|---|
| CCC1=CC2CC(=O)CC2=CC1 | 18 |  |

---

Reactions of CC(C)c1ccc(CC(=O)O)cc1

| product | reaction energy (kcal/mol) | kind |
|---|---|---|
| Cc1ccc(C(C)C)cc1.O=C=O | -6 | loss of carbon dioxide |
| CC(C)c1ccc(C=C=O)cc1.O | 34 | loss of water |

---

Reactions of CC(=O)c1ccc(N[N+](=O)[O-])cc1

| product | reaction energy (kcal/mol) | kind |
|---|---|---|
| CC(=O)c1ccc(/N=[N+](\[O-])O)cc1 | 7 | [1,3] hydrogen shift |
| CC(=O)C1=CC(ON=O)C(=N)C=C1 | 15 | sigmatropic shift |
| CC(=O)c1ccc(O[N+](=N)[O-])cc1 | 14 | [1,3] shift of a group |
| CC(=O)c1ccc(/[NH+]=N\O[O-])cc1 | 62 | [1,2] shift of a group |

---

Reactions of c1ccc(Oc2ccccc2)cc1

| product | reaction energy (kcal/mol) | kind |
|---|---|---|
| O=C1C=CC=CC1c1ccccc1 | 10 | [1,3] shift of a group |
| C1=CC2C(=CC1)Oc1ccccc12 | 16 |  |
| C1=CC=C(Oc2ccccc2)CC=1 | 76 |  |

---

Reactions of CC(=O)Nc1ccc(-c2ccc(C(F)(F)F)cc2)cc1

| product | reaction energy (kcal/mol) | kind |
|---|---|---|
| C.O=C=Nc1ccc(-c2ccc(C(F)(F)F)cc2)cc1 | 15 | loss of methane |

---

Reactions of COc1ccc(P(C)(C)=O)cc1

| product | reaction energy (kcal/mol) | kind |
|---|---|---|
| C=P(C)(O)c1ccc(OC)cc1 | 36 | [1,3] hydrogen shift |

---

Reactions of Brc1ccc(C2CO2)cc1

| product | reaction energy (kcal/mol) | kind |
|---|---|---|
| O=CCc1ccc(Br)cc1 | -21 |  |
| CC(=O)c1ccc(Br)cc1 | -30 |  |
| O=C/C=C1/C=CC(Br)=CC1 | 4 |  |
| BrC12C=CC(=COC1)C=C2 | 62 | [1,5] shift of a group |